Isomers, calculated energies in kcal/mol (gas phase, no zero-point energy; best shapes found; ±0.6 kcal/mol)

C=CC1=C(CC)[C@@H](C)O[C@@H]1N  0.0
C/C=C1/C(=C\C)[C@@H](N)O[C@@H]1C  2.9
C/C=C(/C(C=N)=C\C)C(C)O  16.1

CC(=O)CN(C)C(C)=O  0.0
CC(=O)N(C)CCC=O  8.1
CC(=O)N(C)/C=C/CO  14.1
CC(=O)N(C)CC1CO1  28.7
C=C(O)N(C)CC1CO1  52.8
C=C([O-])[NH+](C)CC1CO1  68.7

CN1CNCCCC1=O  0.0
C=CCC(=O)N(C)CN  13.3
CN(CN)C1=CCCO1  27.2
C=C/C=C(/O)N(C)CN  34.1
CN(CN)C1C=CCO1  34.7
C=CCC1(O)NCN1C  41.6

O=C(S)[C@@H](S)[C@]1(F)CCS1  0.0
OC(=S)/C(S)=C(\F)CCS  6.4
O/C(S)=C(\S)C1(F)CCS1  12.3
OC(S)/C(S)=C(/F)CC=S  22.6